Calculated reaction path (gas phase, no zero-point energy; machine-learned potential, ±4 kJ/mol)

CSc1ccnc(-c2ccc(F)cc2)n1 → C=S.Fc1ccc(-c2ncccn2)cc1

24
reactant, positions in Å
C -1.4 -2.9 -0.0
C -0.5 -2.8 -1.1
N 0.2 -1.7 -1.3
C 0.0 -0.7 -0.5
N -0.8 -0.7 0.5
C -1.6 -1.8 0.8
C 0.9 0.5 -0.7
C 0.6 1.6 0.0
C 1.4 2.8 -0.2
C 2.4 2.7 -1.1
F 3.2 3.8 -1.3
C 2.6 1.6 -1.9
C 1.9 0.5 -1.7
S -2.7 -1.8 2.1
C -2.6 -0.2 2.8
H -2.0 -3.8 0.1
H -0.4 -3.7 -1.7
H -0.1 1.7 0.8
H 1.3 3.7 0.4
H 3.4 1.6 -2.6
H 2.0 -0.4 -2.3
H -3.5 0.3 2.8
H -2.3 -0.3 3.9
H -1.8 0.3 2.3

24
transition state, 493 kJ/mol above the reactant
C -1.4 -3.2 -0.3
C -0.5 -3.0 -1.3
N 0.2 -1.9 -1.4
C 0.0 -0.9 -0.6
N -0.9 -1.1 0.4
C -1.6 -2.2 0.6
C 0.8 0.3 -0.7
C 0.5 1.4 0.1
C 1.2 2.6 0.0
C 2.3 2.7 -0.9
F 3.0 3.8 -1.0
C 2.6 1.6 -1.7
C 1.8 0.4 -1.6
S -3.1 -0.7 3.2
C -2.5 0.8 3.1
H -1.9 -4.2 -0.2
H -0.3 -3.8 -2.0
H -0.3 1.3 0.9
H 1.0 3.4 0.7
H 3.4 1.7 -2.5
H 2.0 -0.4 -2.3
H -3.0 1.6 2.6
H -1.6 1.1 3.6
H -1.6 -1.1 1.4

24
product, 117 kJ/mol relative to the reactant
C -1.3 -3.1 -0.3
C -0.4 -2.9 -1.3
N 0.3 -1.8 -1.4
C -0.0 -0.8 -0.5
N -0.9 -0.9 0.5
C -1.6 -2.1 0.6
C 0.7 0.5 -0.6
C 0.5 1.5 0.2
C 1.2 2.7 0.1
C 2.1 2.8 -0.9
F 2.8 4.0 -1.0
C 2.4 1.8 -1.7
C 1.7 0.6 -1.6
S -3.2 -0.6 3.6
C -2.2 0.4 2.9
H -1.9 -4.1 -0.2
H -0.1 -3.7 -2.0
H -0.3 1.4 1.0
H 1.0 3.6 0.8
H 3.2 1.9 -2.5
H 1.9 -0.2 -2.3
H -2.5 1.2 2.2
H -1.1 0.3 3.1
H -2.3 -2.1 1.3

Bond lengths, start to saddle to product (Å; atoms in order): C6-S14 1.75, 3.40, 3.81; C15-H24 1.09, 2.75, 2.99; C6-H24 2.61, 1.36, 1.08